Computed activation energies (gas phase, no zero-point energy; closed-shell steps only; machine-learned potential)

Start: CN[C@H](C)C(=O)[C@@H](C)N
  C/C=C(/O)C(C)N.C=N   activation energy 2.44 ± 0.03 eV
  C=CC(=O)C(C)N.CN   activation energy 2.86 ± 0.03 eV  (loss of methylamine)
  CN/C(C)=C(/O)C(C)N   activation energy 3.20 ± 0.03 eV  ([1,3] hydrogen shift)
  CNC(C)/C(O)=C(/C)N   activation energy 3.30 ± 0.03 eV  ([1,3] hydrogen shift)
Start: C=CC(C)(C)N(C)OC
  C=NOC.CC=C(C)C   activation energy 2.06 ± 0.03 eV
  C=CC(C)(C)N=C.CO   activation energy 2.54 ± 0.03 eV  (loss of methanol)
  C=CC(C)(C)NC.C=O   activation energy 2.85 ± 0.03 eV  (loss of formaldehyde)
  C=COC.CN=C(C)C   activation energy 3.04 ± 0.09 eV